Isomers, calculated energies in kcal/mol (gas phase, no zero-point energy; best shapes found)

C[C@H]1C[C@](C)(O)N=CN1  0.0
C=NC(C)(O)CC(C)=N  22.1 ± 0.6
C=NC(C)(O)CC(=C)N  25.1 ± 0.6

---

CC(=O)CCCC=O  0.0
CCC(C=O)C(C)=O  1.9 ± 0.3
CC(=O)[C@H]1CC[C@@H]1O  12.8 ± 0.3
C/C(O)=C\CCC=O  13.1 ± 0.3
C/C(O)=C1\CCC1O  23.4 ± 0.3
C=C(O)[C@H]1CC[C@@H]1O  23.8 ± 0.3

---

C#CC[C@H]1CC[C@H]1C(C)=O  0.0
C#C/C=C/CC/C=C(/C)O  4.6 ± 0.4
C[C@]1(O)C=C=C[C@H]2CC[C@H]21  17.4 ± 0.4
C[C@H]1OC=C=C[C@H]2CC[C@H]21  18.1 ± 0.4

---

O=CCCCc1ccco1  0.0
CCC(C=O)c1ccco1  0.2 ± 0.4
O[C@H]1CC[C@H]1c1ccco1  12.0 ± 0.4
O=CCC/C=C1/CC=CO1  16.2 ± 0.4

---

N=C1C=CCOC1=O  0.0
NC1=C2CC2OC1=O  41.2 ± 0.6
NC1=C=CCOC1=O  41.2 ± 0.6

---

CCO/C=C1/NC(=O)C1=O  0.0
CCOC(=C=O)C(=N)C=O  8.3 ± 0.7
CCOC1=C(C=O)NC1=O  10.5 ± 0.7
CCOC1=C(O)N=C1C=O  37.8 ± 0.7

---

C[C@H]1OC(=N)[C@@]2(C)O[C@@H]12  0.0
CC1=COC(C)=C(N)O1  7.8 ± 0.6
C=C1O[C@H](N)[C@]2(C)O[C@H]12  9.4 ± 0.6
CC(=C=N)O/C=C(/C)O  30.3 ± 0.6
C=C=CO/C(C)=C(/N)O  37.6 ± 0.6

---

CC1=CN=C(F)NC1  0.0
CC1=CNC(F)N=C1  0.3 ± 0.6
CC1C=NC(F)=NC1  4.5 ± 0.6
C=C1C=NC(F)NC1  13.5 ± 0.6
C=C(C)/C=N\C(=N)F  17.0 ± 0.6
CC1=CN[C@]2(F)N[C@H]12  25.6 ± 0.6

---

C=C(N)C(=O)C#N  0.0
C=C([O-])C(=[NH2+])C#N  23.8 ± 0.6
N#CC1(N)CC1=O  27.8 ± 0.5

---

C=C1OC[C@H]1[C@@H](Cl)C#N  0.0
C[C@]12OC[C@H]1[C@@]2(Cl)C#N  12.5 ± 0.6
C=C1[C@@H](CO)[C@@]1(Cl)C#N  13.5 ± 0.6
C=C1OCC1C(Cl)=C=N  24.6 ± 0.6
CC1(C(Cl)=C=N)C=CO1  28.8 ± 0.7